Isomers, calculated energies in kcal/mol (gas phase, no zero-point energy; best shapes found; from a machine-learned potential)

| isomer | energy |
|---|---|
| C=C=C(C=O)C(N)(F)CBr | 0.0 |
| C=C=C(C(=N)CBr)C(O)F | 1.4 ± 0.7 |
| C#C/C(=C\O)C(N)(F)CBr | 5.2 ± 0.7 |

| isomer | energy |
|---|---|
| C=C/C=C1/CCNCO1 | 0.0 |
| C=CCC(=O)CCN=C | 4.2 ± 0.6 |
| C=C/C=C(\O)CCN=C | 6.4 ± 0.6 |
| C/C=C\[C@]12CCN[C@H]1O2 | 7.2 ± 0.6 |
| C1=CC2(C1)CCNCO2 | 12.7 ± 0.6 |
| C=C=CC(=O)CCNC | 17.7 ± 0.6 |

| isomer | energy |
|---|---|
| CCCC(=C=O)/C=N/S | 0.0 |
| CCC/C(C=O)=C\N=S | 13.1 ± 2.1 |
| CCCC(=C=O)CN=S | 23.3 ± 2.1 |

| isomer | energy |
|---|---|
| CC1=C(Br)CC=C1 | 0.0 |
| CC1=CCC=C1Br | 0.1 ± 0.5 |
| CC1=C(Br)C=CC1 | 0.3 ± 0.5 |